Computed reactions, easiest found (electronic energies, gas phase; ±0.7 kcal/mol)

{"reactant": "C#CCN(CC)/C(Cl)=C/N", "reactions_kcal_mol": [{"product": "C=C=CC(N)/C(Cl)=N\\CC", "barrier": 32.6, "reaction_energy": -7.4, "type": "[3,3] sigmatropic shift"}]}